Calculated barriers for different R in [R]C(=C)C with hydroxide (hydrogen transfer between molecules) (electronic energies, gas phase; relative to the pair in contact; products in contact; lowest routes found; machine-learned potential, ±0.016 eV)

R = ethynyl: C#CC(=C)C.[OH-] → C#CC(=[CH-])C.O

R,barrier relative to R = H / eV,reaction energy / eV
ethynyl,-0.10,0.25
4-methylphenyl,-0.06,0.32
methoxy,-0.04,0.34
difluoromethyl,-0.03,0.32
H,0.00,0.40
methylsulfinyl,0.03,0.34
acetoxy,0.05,0.33
chloromethyl,0.06,0.43
dimethylamino,0.19,0.58
2-oxopropyl,0.33,0.70
(R = H: 0.43 eV)